Calculated start, saddle point and product (gas phase, no zero-point energy; ±0.6 kcal/mol)

CC(=N)C(=O)C1=NC1 → C/N=C1\N=C(C)C1=O

Start (Å)
C 1.8 1.7 0.1
C 0.5 0.9 0.0
N -0.6 1.5 0.2
C 0.6 -0.6 -0.2
O 1.6 -1.1 -0.4
C -0.7 -1.3 -0.3
N -1.1 -2.4 -0.8
C -2.1 -1.7 0.1
H 2.4 1.2 0.9
H 1.6 2.7 0.3
H 2.3 1.5 -0.9
H -1.4 0.9 0.1
H -2.9 -1.2 -0.3
H -2.2 -2.1 1.1

Saddle point (Å), 66.4 kcal/mol above the start
C 1.7 1.6 0.5
C 0.5 0.9 -0.1
N -0.6 1.3 -0.3
C 0.7 -0.5 -0.6
O 1.7 -0.9 -1.2
C -0.6 -1.2 -0.8
N -1.3 -2.2 -0.9
C -1.9 -1.2 0.2
H 2.0 1.1 1.4
H 1.4 2.6 0.7
H 2.5 1.5 -0.2
H -1.5 -0.1 0.1
H -2.9 -1.0 -0.2
H -1.8 -1.7 1.2

Product (Å), -19.3 kcal/mol from the start
C 2.0 1.7 0.1
C 1.1 0.6 -0.1
N -0.2 0.6 0.2
C 1.1 -0.8 -0.6
O 1.9 -1.5 -1.0
C -0.4 -0.8 -0.2
N -1.3 -1.6 -0.3
C -2.6 -1.1 0.2
H 2.8 1.4 0.8
H 1.6 2.6 0.4
H 2.6 1.9 -0.8
H -2.6 -0.1 0.6
H -3.3 -1.1 -0.6
H -3.0 -1.8 1.0

Changing bonds at start, saddle and product (Å; atoms numbered as listed): N3–H12 1.02, 1.66, 2.53; C6–C8 1.45, 1.68, 2.32; N3–C6 2.90, 2.56, 1.47; C8–H12 2.60, 1.20, 1.09